Computed activation energies (electronic energies, gas phase; from a machine-learned potential)

**CC(N)NCO**
* C=O.CC(N)N, activation energy 40.5 ± 0.4 kcal/mol
* C=NC(C)N.O, activation energy 54.1 ± 0.4 kcal/mol
* C/C=N\CO.N, activation energy 54.2 ± 0.4 kcal/mol
* C/C=N/CO.N, activation energy 56.6 ± 0.4 kcal/mol
* CC(N)NC=O.[H][H], activation energy 76.2 ± 0.4 kcal/mol

* * *

**ClNC1=COC(Cl)O1**
* N=C1O[C@H](Cl)O[C@@H]1Cl, activation energy 24.4 ± 2.1 kcal/mol